Lowest calculated barriers found (gas phase, no zero-point energy; reactants and products apart; ±3 kJ/mol)

C=C=C(O)[SiH3].N#CB1CO1
→ COB(C#N)C=C=C(O)[SiH3]: ΔE -213 kJ/mol   barrier 86 kJ/mol
→ N#CB=O.OC([SiH3])=C1CC1: ΔE -131 kJ/mol   barrier 139 kJ/mol
→ C=C=C(O)[SiH2]C.N#CB=O: ΔE -187 kJ/mol   barrier 155 kJ/mol
CS(=O)(=O)C#N.O=[O+][O-]
→ CS(=O)(=O)C1=NOOO1: ΔE -81 kJ/mol   barrier 64 kJ/mol